Calculated reaction energies (gas phase, electronic energies; products apart; ±0.6 kcal/mol)

reactant: C[CH:1]([NH:2]O)[O:3]C(N)=[O:4]
product: C/[CH:1]=[N:2]/O.NC(=[O:3])[OH:4]
bonds: broken C1–O3, N2–H5; formed O4–H5
reaction energy: 4.8 kcal/mol

reactant: CC(NO)OC([NH2:1])=[O:2]
product: CC(NO)OC(=[NH:1])[OH:2]
bonds: broken N1–H3; formed O2–H3
reaction energy: 20.3 kcal/mol

reactant: C[CH:1](OC(N)=O)[NH:2][OH:3]
product: C[C:1](OC(N)=O)=[NH:2].[OH2:3]
bonds: broken C1–H4, N2–O3; formed O3–H4
reaction energy: -28.7 kcal/mol

reactant: C[C@H](O)[C@H](F)[N:1](S)C[SH:2]
product: CC(O)C(F)[NH+:1](S)C[S-:2]
bonds: broken S2–H3; formed N1–H3
reaction energy: 29.8 kcal/mol

reactant: F[C@H](N(S)CS)[C@H:2]([CH3:1])[OH:3]
product: FC(N(S)CS)[CH:2]=[O:3].[CH4:1]
bonds: broken C1–C2, O3–H4; formed C1–H4
reaction energy: 21.5 kcal/mol

reactant: C[C@H:1]([OH:2])[C@H:3](F)N(S)CS
product: C[CH:1]=[O:2].F[CH2:3]N(S)CS
bonds: broken C1–C3, O2–H4; formed C3–H4
reaction energy: 17.4 kcal/mol

reactant: C1C[NH:2][CH2:3][O:4]C1=[NH:1]
product: C(C[N:2]=[CH2:3])C([NH2:1])=[O:4]
bonds: broken N2–H5, C3–O4; formed N1–H5
reaction energy: -9.9 kcal/mol

reactant: C1CC(=[NH:1])[O:3][CH2:2]N1
product: C1CC(=[O:3])[NH:1][CH2:2]N1
bonds: broken C2–O3; formed N1–C2
reaction energy: -18.3 kcal/mol

reactant: N=[C:1]1[CH2:2]CNC[O:3]1
product: N=[C:1]=[CH:2]CNC[OH:3]
bonds: broken C1–O3, C2–H4; formed O3–H4
reaction energy: 27.7 kcal/mol

reactant: C1NC[CH2:3][C:2](=[NH:1])O1
product: C(NC[CH3:3])O[C:2]#[N:1]
bonds: broken N1–H4, C2–C3; formed C3–H4
reaction energy: 14.6 kcal/mol

reactant: N=C1OC[NH:3][CH2:2][CH2:1]1
product: N=C(OC[N:3]=[CH2:2])[CH3:1]
bonds: broken C1–C2, N3–H4; formed C1–H4
reaction energy: 10.4 kcal/mol